Computed reactions, easiest found (gas phase, electronic energies; products apart; from a machine-learned potential)

product, barrier, reaction energy (kJ/mol)

Reactions of CCC(CC)=C(O)C(N)=O
C/C=C(CC)/C(O)=C(/N)O	179 ± 3	109 ± 3  ([1,5] hydrogen shift)
CCC(CC)C(=O)C(=N)O	237 ± 3	17 ± 3
C.C=C(CC)C(=O)C(N)=O	276 ± 3	53 ± 3  (loss of methane)
CCC1(/C(O)=C(/N)O)CC1	321 ± 3	143 ± 3

Reactions of C=CCC(O)S
C=CC.OC=S	155 ± 2	45 ± 2  (loss of propene)
C=CCC=S.O	172 ± 2	60 ± 2  (loss of water)
C=CC.O=CS	187 ± 2	41 ± 2  (loss of propene)
C=CCC=O.S	205 ± 2	55 ± 2  (loss of hydrogen sulfide)
C[C@H]1C[C@H](O)S1	227 ± 9	-22 ± 2
C[C@H]1C[C@@H](S)O1	287 ± 2	26 ± 2
C[C@H]1C[C@H](S)O1	294 ± 2	27 ± 2

Reactions of OCC=C=C(O)Cl
Cl.O=C=C=CCO	145 ± 2	19 ± 2  (loss of hydrogen chloride)
Cl.OC1=C=CCO1	244 ± 2	75 ± 2  (loss of hydrogen chloride)
O=C(Cl)C#CCO.[H][H]	276 ± 2	78 ± 2  (loss of hydrogen)
C=C=C(O)Cl.C=O	314 ± 2	84 ± 2  (loss of formaldehyde)